Easiest reactions found, calculated (gas phase, no zero-point energy; relative to the pair in contact; ±0.6 kcal/mol)

product, barrier, reaction energy (kcal/mol)

CP(C)/C=C/C#N.[C-]#N
CP(C)C(C#N)[CH-]C#N	9.2	-6.6